Easiest computed reactions found for CC(=O)OCC(=O)F, by partner (gas phase, no zero-point energy; reactants and products apart; closed-shell steps only; from a machine-learned potential, ±0.8 kcal/mol)

| partner | products | barrier (kcal/mol) | reaction energy (kcal/mol) |
|---|---|---|---|
| acetic acid | CC(=O)OCC(O)(F)OC(C)=O | 12.8 | -3.6 |
| 1-methoxybutadiene | CO[C@@H]1C=CC[C@@](C)(OCC(=O)F)O1 | 28.9 | -8.6 |
| hydrogen fluoride | CC1(O)OCC(F)(F)O1 | 33.1 | +2.7 |
| silane | CC(=O)OCC=O.F[SiH3] | 38.1 | -30.6 |
| methyl vinyl ether | COC(C)O/C(F)=C\OC(C)=O | 41.2 | +6.6 |
| formonitrile oxide | CC(=O)OCC1(F)OC=[N+]1[O-] | 57.1 | +17.1 |